Loss of carbon monoxide, calculated (gas phase, electronic energies; products apart; closed-shell steps only)

reaction energy, barrier in kcal/mol
CSC(C)(CS)C(=N)C=C=O>>CSC1(C)CSCC1=N.[C-]#[O+]  -12.8 ± 0.8  51.4 ± 0.8
O=CSC1CCOC1>>SC1CCOC1.[C-]#[O+]  +6.7 ± 0.6  60.7 ± 0.6
O=C(Cl)C1(Cl)CC=N1>>ClC1(Cl)CC=N1.[C-]#[O+]  +8.8 ± 0.6  75.5 ± 0.6
C/N=C(/C=O)CC1CCC1>>CN[C]CC1CCC1.[C-]#[O+]  +36.5 ± 0.7  58.9 ± 0.7
CN[C@@H]1S[C@H](F)CNC1=O>>CN[C@H]1NC[C@@H](F)S1.[C-]#[O+]  +17.4 ± 0.7  91.1 ± 2.1
CSC(C)(Cl)OC(=O)C=O>>CSC(C)(Cl)O[C]O.[C-]#[O+]  +46.3 ± 0.7  65.1 ± 0.7
CCN1CC(N)C1=O>>CCN1CC1N.[C-]#[O+]  +27.5 ± 0.6  79.4 ± 0.6